Lowest calculated barriers found (gas phase, no zero-point energy; products apart; machine-learned potential)

{
  "reactant": "CC(=O)CC(CO)CF",
  "reactions_kj_mol": [
    {
      "product": "C[C@]1(O)C[C@H](CF)CO1",
      "reaction_energy": -21,
      "barrier": 155,
      "error": 3
    },
    {
      "product": "C=C(CO)CC(C)=O.F",
      "reaction_energy": 49,
      "barrier": 261,
      "error": 3,
      "type": "loss of hydrogen fluoride"
    },
    {
      "product": "C=C(C)O.OC/C=C\\F",
      "reaction_energy": 153,
      "barrier": 292,
      "error": 3
    },
    {
      "product": "C/C(O)=C\\C(CO)CF",
      "reaction_energy": 55,
      "barrier": 294,
      "error": 3,
      "type": "[1,3] hydrogen shift"
    },
    {
      "product": "C=C(CF)CC(C)=O.O",
      "reaction_energy": 53,
      "barrier": 298,
      "error": 3,
      "type": "loss of water"
    },
    {
      "product": "CC(=O)OCC(C)CF",
      "reaction_energy": -49,
      "barrier": 336,
      "error": 3
    },
    {
      "product": "F.O=C1CCC(CO)C1",
      "reaction_energy": -8,
      "barrier": 382,
      "error": 3,
      "type": "loss of hydrogen fluoride"
    },
    {
      "product": "C=O.CC(=O)CCCF",
      "reaction_energy": 82,
      "barrier": 405,
      "error": 3,
      "type": "loss of formaldehyde"
    }
  ]
}
{
  "reactant": "NC1(C(=S)CBr)CO1",
  "reactions_kj_mol": [
    {
      "product": "N=C(CO)C(=S)CBr",
      "reaction_energy": -60,
      "barrier": 138,
      "error": 9
    },
    {
      "product": "C=[O+]/C(N)=C(/[S-])CBr",
      "reaction_energy": 81,
      "barrier": 159,
      "error": 9,
      "type": "ring opening"
    },
    {
      "product": "NC1(/C(S)=C\\Br)CO1",
      "reaction_energy": 20,
      "barrier": 255,
      "error": 2,
      "type": "[1,3] hydrogen shift"
    },
    {
      "product": "S[C@]1(CBr)N[C@@]12CO2",
      "reaction_energy": 100,
      "barrier": 262,
      "error": 3
    }
  ]
}
{
  "reactant": "C=C(O)/N=C/ONS",
  "reactions_kj_mol": [
    {
      "product": "C=C(O)NC=O.N=S",
      "reaction_energy": -68,
      "barrier": 85,
      "error": 9
    },
    {
      "product": "C=C(O)/N=C/O.N=S",
      "reaction_energy": -20,
      "barrier": 211,
      "error": 9
    },
    {
      "product": "CC(=O)/N=C/ONS",
      "reaction_energy": -64,
      "barrier": 234,
      "error": 2,
      "type": "[1,3] hydrogen shift"
    }
  ]
}
{
  "reactant": "O=C(O)CC1CC(=O)NC1=O",
  "reactions_kj_mol": [
    {
      "product": "O=C1C[C@H]2CC(=O)O[C@@]2(O)N1",
      "reaction_energy": 47,
      "barrier": 187,
      "error": 3
    },
    {
      "product": "O=C(O)CC1CC(O)=NC1=O",
      "reaction_energy": 68,
      "barrier": 227,
      "error": 3,
      "type": "[1,3] hydrogen shift"
    },
    {
      "product": "O=C(O)CC1CC(=O)N=C1O",
      "reaction_energy": 74,
      "barrier": 233,
      "error": 3,
      "type": "[1,3] hydrogen shift"
    },
    {
      "product": "O=C1CC2=C(N1)OC(O)(O)C2",
      "reaction_energy": 182,
      "barrier": 251,
      "error": 3
    },
    {
      "product": "O=C1C[C@H]2C=C(O)O[C@]2(O)N1",
      "reaction_energy": 234,
      "barrier": 322,
      "error": 3
    },
    {
      "product": "O=C1CC(C=C(O)O)C(=O)N1",
      "reaction_energy": 91,
      "barrier": 326,
      "error": 3,
      "type": "[1,3] hydrogen shift"
    },
    {
      "product": "CC1CC(=O)NC1=O.O=C=O",
      "reaction_energy": -18,
      "barrier": 328,
      "error": 3,
      "type": "loss of carbon dioxide"
    },
    {
      "product": "O.O=C=CC1CC(=O)NC1=O",
      "reaction_energy": 171,
      "barrier": 338,
      "error": 3,
      "type": "loss of water"
    },
    {
      "product": "O=C(O)CC1C=C(O)NC1=O",
      "reaction_energy": 104,
      "barrier": 342,
      "error": 3,
      "type": "[1,3] hydrogen shift"
    },
    {
      "product": "NC(=O)C(C=C=O)CC(=O)O",
      "reaction_energy": 134,
      "barrier": 369,
      "error": 3
    },
    {
      "product": "CC(CC(=O)O)C(=O)N=C=O",
      "reaction_energy": 77,
      "barrier": 459,
      "error": 3
    },
    {
      "product": "O=C=NC(=O)CCCC(=O)O",
      "reaction_energy": 83,
      "barrier": 460,
      "error": 3
    }
  ]
}
{
  "reactant": "CN=C1N(C)NN1C",
  "reactions_kj_mol": [
    {
      "product": "C/N=C(\\[N-]C)[N+](C)=N",
      "reaction_energy": 11,
      "barrier": 144,
      "error": 9,
      "type": "ring opening"
    },
    {
      "product": "CNC12N(C)N1N2C",
      "reaction_energy": 131,
      "barrier": 380,
      "error": 3
    }
  ]
}
{
  "reactant": "NCC1(Cl)CBNN1",
  "reactions_kj_mol": [
    {
      "product": "Cl.NCC1=CBNN1",
      "reaction_energy": 26,
      "barrier": 52,
      "error": 2,
      "type": "loss of hydrogen chloride"
    },
    {
      "product": "Cl.NCC1=NNBC1",
      "reaction_energy": 19,
      "barrier": 63,
      "error": 2,
      "type": "loss of hydrogen chloride"
    }
  ]
}
{
  "reactant": "C/N=C(/C)C1=C(F)SC1",
  "reactions_kj_mol": [
    {
      "product": "C=C(C(F)=S)/C(C)=N\\C",
      "reaction_energy": -21,
      "barrier": 118,
      "error": 3,
      "type": "ring opening"
    },
    {
      "product": "C=N/C(C)=C1/CSC1F",
      "reaction_energy": -2,
      "barrier": 154,
      "error": 3,
      "type": "[1,5] hydrogen shift"
    },
    {
      "product": "C=C(NC)C1=C(F)SC1",
      "reaction_energy": 5,
      "barrier": 264,
      "error": 3,
      "type": "[1,3] hydrogen shift"
    },
    {
      "product": "CCC(=C=NC)C(F)=S",
      "reaction_energy": -24,
      "barrier": 350,
      "error": 3
    }
  ]
}
{
  "reactant": "CC(C)(C)C1CC(=O)NC1=O",
  "reactions_kj_mol": [
    {
      "product": "CC(C)(C)C1CC(=O)N=C1O",
      "reaction_energy": 71,
      "barrier": 223,
      "error": 3,
      "type": "[1,3] hydrogen shift"
    },
    {
      "product": "CC(C)(C)C1CC(O)=NC1=O",
      "reaction_energy": 68,
      "barrier": 226,
      "error": 3,
      "type": "[1,3] hydrogen shift"
    },
    {
      "product": "CC(C)(C)C1C=C(O)NC1=O",
      "reaction_energy": 101,
      "barrier": 327,
      "error": 3,
      "type": "[1,3] hydrogen shift"
    },
    {
      "product": "CC(C)(C)C1=C(O)NC(=O)C1",
      "reaction_energy": 104,
      "barrier": 345,
      "error": 3,
      "type": "[1,3] hydrogen shift"
    },
    {
      "product": "CC(C)(C)C(=C=O)CC(N)=O",
      "reaction_energy": 138,
      "barrier": 352,
      "error": 3
    },
    {
      "product": "CC(C)(C)C1CC(=O)OC1=N",
      "reaction_energy": 75,
      "barrier": 373,
      "error": 3,
      "type": "[1,3] shift of a group"
    },
    {
      "product": "C=C(C)C.O=C1CCC(=O)N1",
      "reaction_energy": 99,
      "barrier": 404,
      "error": 3
    },
    {
      "product": "C.CC(C)=C1CC(=O)NC1=O",
      "reaction_energy": 68,
      "barrier": 418,
      "error": 3,
      "type": "loss of methane"
    },
    {
      "product": "CC(C)C.O=C1C=CC(=O)N1",
      "reaction_energy": 115,
      "barrier": 423,
      "error": 3
    },
    {
      "product": "CC(C)(C)CCC(=O)N=C=O",
      "reaction_energy": 80,
      "barrier": 455,
      "error": 3
    },
    {
      "product": "CC(C(=O)N=C=O)C(C)(C)C",
      "reaction_energy": 84,
      "barrier": 456,
      "error": 3
    }
  ]
}